Computed reactant, transition state and product (electronic energies, gas phase; ±0.6 kcal/mol)

C=C(ON)C(C)(N)/C=N/C → C=C(ON)[C@@]1(C)N[C@H]1NC

Start (Å)
C -0.05 -2.12 -1.31
C -0.05 -0.82 -1.01
O -0.90 0.11 -1.55
N -1.84 -0.46 -2.47
C 0.88 -0.11 -0.04
C 1.89 -1.07 0.58
N 1.60 1.00 -0.66
C 0.01 0.43 1.08
N -0.22 1.66 1.23
C -1.08 2.05 2.33
H 0.67 -2.77 -0.83
H -0.74 -2.53 -2.02
H -1.68 0.09 -3.32
H -2.73 -0.16 -2.11
H 1.40 -1.89 1.11
H 2.53 -1.49 -0.20
H 2.51 -0.51 1.27
H 1.01 1.82 -0.66
H 1.83 0.77 -1.61
H -0.43 -0.33 1.73
H -1.44 1.20 2.92
H -0.53 2.73 2.98
H -1.93 2.60 1.93

Saddle point (Å), 59 kcal/mol above the start
C -0.05 -2.08 -1.58
C -0.12 -0.88 -1.00
O -1.07 0.07 -1.30
N -1.85 -0.27 -2.46
C 0.86 -0.31 0.04
C 1.78 -1.41 0.56
N 1.54 0.90 -0.40
C 0.15 0.31 1.21
N -0.45 1.43 1.01
C -0.97 2.30 2.05
H 0.72 -2.77 -1.27
H -0.72 -2.36 -2.36
H -1.47 0.34 -3.18
H -2.76 0.10 -2.21
H 1.23 -2.28 0.95
H 2.44 -1.74 -0.24
H 2.40 -0.99 1.35
H -0.18 1.80 0.08
H 2.34 0.60 -0.97
H 0.16 -0.11 2.20
H -1.03 1.76 2.98
H -0.30 3.15 2.17
H -1.95 2.66 1.77

Product (Å), 15 kcal/mol from the start
C -0.14 -1.99 -1.71
C -0.03 -0.80 -1.14
O -0.66 0.34 -1.58
N -1.48 0.11 -2.72
C 0.80 -0.52 0.08
C 1.71 -1.64 0.49
N 1.32 0.86 0.20
C 0.32 0.37 1.16
N -0.97 0.98 1.20
C -0.94 2.24 1.92
H 0.40 -2.83 -1.31
H -0.76 -2.14 -2.58
H -1.15 0.81 -3.38
H -2.40 0.41 -2.42
H 1.16 -2.54 0.75
H 2.42 -1.88 -0.31
H 2.28 -1.34 1.37
H -1.27 1.13 0.24
H 2.26 0.82 0.60
H 0.68 0.13 2.16
H -0.72 2.05 2.97
H -0.19 2.94 1.53
H -1.92 2.71 1.87

Changing bonds at start, saddle and product (Å; atoms numbered as listed): N7–H18 1.01, 2.00, 2.61; N7–C8 2.42, 2.21, 1.48; N9–H18 2.26, 1.04, 1.01


C#COC(C)C(C)(C)N → C=C=O.C=CC(C)(C)N (loss of ketene)

Start (Å)
C 1.23 2.45 1.98
C 0.87 1.31 1.85
O 0.46 0.08 1.77
C 0.55 -0.58 0.47
C 1.87 -0.26 -0.19
C -0.71 -0.29 -0.35
C -1.94 -0.74 0.43
C -0.63 -1.06 -1.67
N -0.89 1.12 -0.68
H 1.56 3.45 2.11
H 0.53 -1.64 0.76
H 2.68 -0.40 0.51
H 2.03 -0.94 -1.03
H 1.91 0.76 -0.55
H -1.87 -1.80 0.67
H -2.02 -0.19 1.37
H -2.83 -0.57 -0.16
H 0.14 -0.66 -2.32
H -1.59 -0.99 -2.18
H -0.42 -2.12 -1.49
H -0.96 1.68 0.16
H -0.11 1.48 -1.21

Saddle point (Å), 31 kcal/mol above the start
C 1.96 1.78 1.95
C 0.93 1.13 2.23
O 0.04 0.32 2.08
C 0.50 -0.62 0.24
C 1.73 -0.05 -0.15
C -0.80 -0.29 -0.46
C -1.99 -0.84 0.32
C -0.75 -0.95 -1.84
N -1.01 1.14 -0.66
H 2.72 2.49 2.21
H 0.52 -1.54 0.81
H 1.99 0.83 0.71
H 2.60 -0.70 -0.05
H 1.72 0.54 -1.06
H -1.87 -1.91 0.50
H -2.09 -0.34 1.28
H -2.90 -0.69 -0.26
H 0.06 -0.54 -2.44
H -1.69 -0.77 -2.35
H -0.60 -2.03 -1.75
H -0.96 1.62 0.23
H -0.29 1.54 -1.25

Product (Å), -17 kcal/mol from the start
C 1.93 1.86 2.78
C 0.68 1.87 2.39
O -0.43 1.88 2.05
C 0.70 -0.79 -0.39
C 1.67 0.12 -0.31
C -0.73 -0.56 -0.82
C -1.66 -1.04 0.29
C -0.99 -1.37 -2.09
N -1.06 0.83 -1.11
H 2.29 2.64 3.43
H 0.95 -1.82 -0.14
H 2.57 1.07 2.43
H 2.67 -0.14 -0.01
H 1.48 1.16 -0.56
H -1.46 -2.08 0.54
H -1.52 -0.44 1.19
H -2.69 -0.94 -0.03
H -0.37 -1.02 -2.91
H -2.04 -1.28 -2.38
H -0.77 -2.43 -1.93
H -0.90 1.41 -0.30
H -0.48 1.18 -1.86

Changing bonds at start, saddle and product (Å; atoms numbered as listed): O3–C4 1.46, 2.12, 3.80; C5–H12 1.09, 1.25, 3.04; C1–H12 3.53, 1.57, 1.08


COCC1COC1=O → C=CCOC.O=C=O (retro-[2+2] cycloaddition)

Start (Å)
C -1.14 -0.28 1.68
O -0.15 -1.23 2.21
C 0.12 -1.71 0.97
O 0.91 -2.54 0.66
C -0.90 -0.82 0.27
C -0.33 0.09 -0.78
O 0.68 0.86 -0.18
C 1.43 1.58 -1.14
H -0.80 0.74 1.85
H -2.11 -0.47 2.11
H -1.73 -1.40 -0.14
H -1.11 0.74 -1.20
H 0.08 -0.51 -1.60
H 1.98 0.91 -1.79
H 2.13 2.22 -0.60
H 0.78 2.21 -1.75

Saddle point (Å), 42 kcal/mol above the start
C -1.28 -0.14 1.53
O 0.05 -1.48 2.35
C 0.17 -1.71 1.13
O 0.83 -2.37 0.40
C -1.06 -0.70 0.26
C -0.32 0.06 -0.80
O 0.60 0.92 -0.17
C 1.40 1.60 -1.11
H -0.72 0.74 1.83
H -2.06 -0.49 2.18
H -1.80 -1.40 -0.10
H -1.01 0.64 -1.42
H 0.20 -0.66 -1.45
H 1.96 0.90 -1.74
H 2.10 2.22 -0.56
H 0.79 2.24 -1.76

Product (Å), -16 kcal/mol from the start
C -1.80 -0.15 1.32
O 1.40 -0.88 2.42
C 1.43 -1.43 1.39
O 1.48 -2.00 0.38
C -1.72 -0.35 0.01
C -0.61 0.13 -0.86
O 0.38 0.76 -0.09
C 1.44 1.22 -0.90
H -1.03 0.40 1.85
H -2.63 -0.53 1.89
H -2.50 -0.91 -0.50
H -1.00 0.82 -1.61
H -0.18 -0.72 -1.41
H 1.92 0.38 -1.43
H 2.17 1.69 -0.25
H 1.09 1.94 -1.64

Bond lengths, start to saddle to product (Å; atoms in order): C1–O2 1.47, 2.05, 3.46; C3–C5 1.52, 1.81, 3.60